Computed barriers and reaction energies (electronic energies, gas phase; reactants and products apart; closed-shell steps only; ±0.6 kcal/mol)

CC(=[CH2:1])[O:2][NH:3][CH3:4] → CC([CH3:1])=[O:2].[NH:3]=[CH2:4] (loss of acetone): broken O2-N3, C4-H5; formed C1-H5; barrier 28.9 kcal/mol   ΔE = -30.0 kcal/mol

C/[C:1](O)=[CH:2]\Cl.C[NH:3]C(F)CCl → C[C@@H:1](O)[C@@H:2](Cl)[N:3](C)[C@@H](F)CCl (addition): broken N3-H4; formed C1-H4, C2-N3; barrier 71.8 kcal/mol   ΔE = -16.8 kcal/mol